Calculated reactions (gas phase, no zero-point energy; machine-learned potential)

Start: C=C(NC)/C(F)=C(/C)C=O

| product | barrier (kcal/mol) |
|---|---|
| CNC1=C(F)[C@]2(C)O[C@@H]2C1 | 32.8 ± 0.8 |
| C/N=C1\CC(O)C(C)=C1F | 47.4 ± 0.7 |
| CN[C@]12C[C@@]1(F)C(C)=CO2 | 51.9 ± 2.1 |
| C=C(/C(F)=C/C)N(C)C=O | 66.6 ± 0.7 |
| C=C(C=O)/C(F)=C(/C)NC | 71.7 ± 0.7 |

Start: C#CN(C=C)C[SiH](CN)N=C

| product | barrier (kcal/mol) |
|---|---|
| C=N[SiH](CN)C[N+]1=CCC=[C-]1 | 37.9 ± 0.8 |
| C=CN1[C]CNC[SiH](N=C)C1 | 53.3 ± 2.1 |
| C#CN1CC[Si](CN)(N=C)C1 | 56.2 ± 0.8 |
| C=CN1CC=C=NC[SiH]1CN | 56.3 ± 0.8 |
| C#CN1CC[C@H](N)[Si@@H](N=C)C1 | 102.9 ± 0.8 |

Start: C=C1O[C@H](C)NC[C@H]1C

| product | barrier (kcal/mol) |
|---|---|
| C/C=N/CC(C)C(C)=O | 40.0 ± 0.6 |
| C[C@H]1CC(=O)[C@H](C)CN1 | 43.7 ± 0.7 |
| C/C=N\CC(C)C(C)=O | 44.1 ± 0.6 |
| C#C[C@H](C)CN[C@@H](C)O | 80.8 ± 0.6 |